Calculated reactions and barriers (gas phase, no zero-point energy; relative to separate molecules; products apart, ions in contact; closed-shell steps only; ±0.7 kcal/mol)

COC(=O)/C=C/[NH:1]C(C)=O.CO[CH:3]=[CH2:2] → COC(=O)/C=C/[N:1](C(C)=O)[CH2:2][CH2:3]OC (addition): broken N1–H4; formed N1–C2, H4–C3; activation energy 78.2 kcal/mol   energy change -13.0 kcal/mol

---

CN[CH2:1][CH2:2][O:3]/C(O[SiH3])=[CH:4]/Cl → CN[CH:1]=[CH2:2].[SiH3]OC(=[O:3])[CH2:4]Cl (fragmentation): broken C1–H5, C2–O3; formed C4–H5; activation energy 40.8 kcal/mol   energy change -14.2 kcal/mol

C[NH:1]CCO/[C:2](O[SiH3])=[CH:3]/Cl → C[N:1]1CCO[C:2]1(O[SiH3])[CH2:3]Cl (rearrangement): broken N1–H4; formed N1–C2, C3–H4; activation energy 41.1 kcal/mol   energy change -24.2 kcal/mol

CNCCO/C(O[SiH3:2])=[CH:1]/Cl → CNCCO/C(=[O+]/[SiH2-:2])[CH2:1]Cl ([1,4] hydrogen shift): broken Si2–H3; formed C1–H3; activation energy 52.9 kcal/mol   energy change 31.7 kcal/mol

CNC[CH2:1]O/C(=C/Cl)O[SiH3:2] → CNC[CH:1]1O/C(=C/Cl)O[SiH2:2]1.[H:3][H:4] (loss of hydrogen): broken C1–H3, Si2–H4; formed C1–Si2, H3–H4; activation energy 74.8 kcal/mol   energy change 13.7 kcal/mol

---

CN1SC(=[CH2:1])[NH:2]1.C[C:3]1=[N:4]COB1 → CN1SC([CH2:1][C:3]2(C)BOC[NH:4]2)=[N:2]1 (addition): broken N2–H5; formed C1–C3, H5–N4; activation energy 8.7 kcal/mol   energy change -25.6 kcal/mol

B1OC[N:4]=C1[CH3:3].CN1N[C:2](=[CH2:1])S1 → CN1N[C:2]([CH3:1])([N:4]2COBC2=[CH2:3])S1 (addition): broken C3–H5; formed C1–H5, C2–N4; activation energy 40.8 kcal/mol   energy change -10.1 kcal/mol

---

COC(=O)/[CH:2]=[CH:1]/F.C[NH2:3] → COC(=O)[CH2:2][CH:1](F)[NH:3]C (addition): broken N3–H4; formed C1–N3, C2–H4; activation energy 34.3 kcal/mol   energy change -27.6 kcal/mol

CO[C:1](/C=C/F)=[O:2].C[NH2:3] → CO[C:1](/C=C/F)([OH:2])[NH:3]C (addition): broken N3–H4; formed C1–N3, O2–H4; activation energy 39.5 kcal/mol   energy change 4.1 kcal/mol

COC(/C=[CH:1]/F)=[O:2].C[NH2:3] → CO/C(=C\[CH:1](F)[NH:3]C)[OH:2] (addition): broken N3–H4; formed C1–N3, O2–H4; activation energy 47.5 kcal/mol   energy change 1.4 kcal/mol

COC(=O)/[CH:2]=[CH:1]/F.[CH3:3][NH2:4] → COC(=O)[C@H:2]([C@@H:1](F)[NH2:4])[CH3:3] (two become one): broken C3–N4; formed C1–N4, C2–C3; activation energy 65.6 kcal/mol   energy change -35.6 kcal/mol

---

C[C@@H](CCF)[C@@H:2]([CH2:1]C)[Br:3] → CC(CCF)/[CH:2]=[CH:1]/C.[BrH:3] (loss of hydrogen bromide): broken C1–H4, C2–Br3; formed Br3–H4; activation energy 50.0 kcal/mol   energy change 21.2 kcal/mol

CC[C@@H:1]([Br:2])[C@@H:3](C)[CH2:4]CF → CC[C@@H:1]([C@H:3](C)[Br:2])[CH2:4]CF (rearrangement): broken C1–Br2, C3–C4; formed C1–C4, Br2–C3; activation energy 67.2 kcal/mol   energy change 2.5 kcal/mol

CC[C@@H](Br)[C@@H](C)[CH2:1][CH2:2][F:3] → CC[C@@H](Br)[C@@H](C)[C@H:1]([CH3:2])[F:3] (rearrangement): broken C1–H4, C2–F3; formed C1–F3, C2–H4; activation energy 85.2 kcal/mol   energy change -2.5 kcal/mol

---

COC(=O)/[CH:1]=C/C(N)=O.C[N:2](C)C → COC([O-])=[C:1]=CC(N)=O.C[NH+:2](C)C (hydrogen transfer between molecules): broken C1–H3; formed H3–N2; activation energy 33.2 kcal/mol   energy change 30.9 kcal/mol

---

CC(C)(Cl)C#C/[N:2]=C/[NH:1]C → CC(C)(Cl)C#C[NH:2]/C=[N:1]/C ([1,3] hydrogen shift): broken N1–H3; formed N2–H3; activation energy 48.2 kcal/mol   energy change 5.5 kcal/mol

CN/[CH:1]=N/C#[C:2]C(C)(Cl)[CH3:3] → CN[CH2:1]N=C=[C:2]1C(C)(Cl)[CH2:3]1 (rearrangement): broken C3–H4; formed C1–H4, C2–C3; activation energy 90.1 kcal/mol   energy change 24.5 kcal/mol

---

CO[C:1](/C=C/CCl)=[O:2].[BrH:3] → CO[C:1](/C=C/CCl)([OH:2])[Br:3] (addition): broken Br3–H4; formed C1–Br3, O2–H4; activation energy 16.4 kcal/mol   energy change 7.1 kcal/mol

C[O:2][C:1](=O)/C=C/CCl.[BrH:3] → C[OH:2].O=[C:1](/C=C/CCl)[Br:3] (exchange): broken C1–O2, Br3–H4; formed C1–Br3, O2–H4; activation energy 26.9 kcal/mol   energy change 12.6 kcal/mol

COC(=O)/[CH:2]=[CH:1]/CCl.[BrH:3] → COC(=O)[CH2:2][CH:1](CCl)[Br:3] (addition): broken Br3–H4; formed C1–Br3, C2–H4; activation energy 35.0 kcal/mol   energy change -21.1 kcal/mol

COC(=O)/[CH:2]=[CH:1]/CCl.[BrH:3] → COC(=O)[CH:2]([CH2:1]CCl)[Br:3] (addition): broken Br3–H4; formed C1–H4, C2–Br3; activation energy 41.0 kcal/mol   energy change -18.7 kcal/mol